Calculated reactions, lowest barriers found (electronic energies, gas phase; reactants and products apart; closed-shell steps only; machine-learned potential, ±0.8 kcal/mol)

From FC(F)c1ccccn1.NN
1. NNC1(C(F)F)C=CCC=N1; ΔE = 9 kcal/mol, barrier 43 kcal/mol
2. NNC1C=CCN=C1C(F)F; ΔE = 15 kcal/mol, barrier 47 kcal/mol
3. NNC1(C(F)F)CC=CC=N1; ΔE = 9 kcal/mol, barrier 57 kcal/mol
4. NNC1C=C(C(F)F)N=CC1; ΔE = 12 kcal/mol, barrier 59 kcal/mol
5. NNC1C=NC(C(F)F)=CC1; ΔE = 13 kcal/mol, barrier 61 kcal/mol


From CC(=O)c1ccccn1.NN
1. C/C(O)=C1\N=CC=CC1NN; ΔE = 15 kcal/mol, barrier 28 kcal/mol
2. C.NNC(=O)c1ccccn1; ΔE = -20 kcal/mol, barrier 70 kcal/mol


From Br.c1ccc(-c2ccccn2)cc1
1. BrC1(c2ccccn2)C=CCC=C1; ΔE = 17 kcal/mol, barrier 36 kcal/mol
2. BrC1CC=CC=C1c1ccccn1; ΔE = 10 kcal/mol, barrier 39 kcal/mol
3. BrC1C=C(c2ccccc2)N=CC1; ΔE = 10 kcal/mol, barrier 40 kcal/mol
4. BrC1C=CC=C(c2ccccn2)C1; ΔE = 10 kcal/mol, barrier 41 kcal/mol
5. Br[C@@H]1C=CC=C[C@H]1c1ccccn1; ΔE = 15 kcal/mol, barrier 46 kcal/mol
6. BrC1C=CC(c2ccccc2)=NC1; ΔE = 11 kcal/mol, barrier 48 kcal/mol


From Br.Clc1ccccn1
1. ClC1=CC=CC(Br)N1; ΔE = 5 kcal/mol, barrier 9 kcal/mol
2. ClC1(Br)C=CC=CN1; ΔE = 9 kcal/mol, barrier 13 kcal/mol
3. ClC1=NC(Br)C=CC1; ΔE = 10 kcal/mol, barrier 36 kcal/mol
4. ClC1(Br)C=CCC=N1; ΔE = 17 kcal/mol, barrier 38 kcal/mol
5. ClC1=CC(Br)CC=N1; ΔE = 13 kcal/mol, barrier 44 kcal/mol
6. Cl[C@@H]1C=C[C@@H](Br)C=N1; ΔE = 16 kcal/mol, barrier 44 kcal/mol
7. ClC1(Br)CC=CC=N1; ΔE = 16 kcal/mol, barrier 48 kcal/mol
8. ClC1=CCC(Br)C=N1; ΔE = 15 kcal/mol, barrier 54 kcal/mol